Isomers, calculated energies in kcal/mol (electronic energies, gas phase; best shapes found; ±0.8 kcal/mol)

isomer,energy
CC(C)(C)[C@H]1C(=O)N[C@H]1C(=O)O,0.0
CC(C)(C)C1C(=O)NC1=C(O)O,26.4
CC(C)(C)[C@H]1C(=O)N2[C@H]1C2(O)O,45.9

isomer,energy
C=CCC(CC(F)(F)F)N=C=O,0.0
C=CC[C@H]1NC(=O)[C@@H]1C(F)(F)F,8.3
C=CC[C@H]1N=C(O)[C@@H]1C(F)(F)F,23.5
C=CC[C@@H]1[C@@H](C(F)(F)F)N1C=O,31.5